Loss of methanethiol, calculated (electronic energies, gas phase; products apart; closed-shell steps only; machine-learned potential)

(barrier, reaction energy; kJ/mol)
N#CC(N)(F)CS>>CS.N#CC(=N)F  452 ± 2  +104 ± 2
C/N=N\CSC>>C=NN=C.CS  197 ± 2  +38 ± 2
CSC(C)(N)C#N>>CC(=N)C#N.CS  223 ± 9  +75 ± 2
C/N=C(\C)C(C)(C=O)SC>>C/N=C(\C)C(C)=C=O.CS  268 ± 9  +81 ± 3
COC(N)(C#N)CS>>COC(=N)C#N.CS  355 ± 2  +57 ± 2
CS[C@]1(C)COC[C@H]1C>>CC1=C(C)COC1.CS  291 ± 3  +79 ± 3
CSCC(Cl)=C1CCCC1>>C=C(Cl)C1=CCCC1.CS  230 ± 3  +86 ± 3
CCC(C)(S)CSC>>CCCC(C)=S.CS  305 ± 2  +77 ± 2